[1,6] hydrogen shift: 4 computed examples (gas phase, electronic energies; closed-shell steps only; ±2 kJ/mol)

(reaction energy; kJ/mol)
CC(=C=O)C1=CCCO1 | C/C([C]O)=C1/C=CCO1 | 181
CC1N=CN=C=C1C=O | CC1=C(C=O)[C]N=CN1 | 0
CC(N)=C=C=C=N | C=C(N)C#C[C]N | 68
N=C[C@H]1[BH2-][C@]1(C#[NH+])CCO | N#C[C@]1(CCO)[BH2-][C@@H]1C=[NH2+] | -108